Easiest reactions found, calculated (gas phase, electronic energies; reactants and products apart; closed-shell steps only)

# CCS/C=N/PN
- C=C.NPNC=S: Ea = 211 ± 2 kJ/mol; reaction energy +64 ± 2 kJ/mol
- C=C.NP/N=C/S: Ea = 339 ± 9 kJ/mol; reaction energy +123 ± 2 kJ/mol
# CC#C/C(=C\O)OCC
- CC=C=C(C=O)OCC: Ea = 168 ± 2 kJ/mol; reaction energy -30 ± 2 kJ/mol
- C=C.CC#CC(=O)CO: Ea = 216 ± 2 kJ/mol; reaction energy +38 ± 2 kJ/mol
- CC=C=C=CO.CC=O: Ea = 247 ± 2 kJ/mol; reaction energy +69 ± 2 kJ/mol
- C=C.CC#C/C(O)=C\O: Ea = 307 ± 2 kJ/mol; reaction energy +76 ± 2 kJ/mol
# CO[C@H]1C=C[C@@H](C(=O)O)C=C1
- C=O.O=C(O)C1C=CC=CC1: Ea = 190 ± 2 kJ/mol; reaction energy +35 ± 2 kJ/mol
- COC1C=CC=CC1.O=C=O: Ea = 194 ± 2 kJ/mol; reaction energy -26 ± 2 kJ/mol
- CO[C@@H]1[C@@H]2C=C(C(=O)O)C[C@@H]21: Ea = 229 ± 2 kJ/mol; reaction energy +27 ± 2 kJ/mol
- COC1=C[C@@H]2[C@H](C1)[C@@H]2C(=O)O: Ea = 271 ± 2 kJ/mol; reaction energy +25 ± 2 kJ/mol
# NC1=CCSN1.S[C@@H]1O[C@H]2CN12
- N[C@@H]1NSC[C@H]1S[C@@H]1O[C@H]2CN21: Ea = 223 ± 4 kJ/mol; reaction energy -76 ± 4 kJ/mol
# CNC(N)=C=N.S=NC[C-]1C2O[S+]12
- CN/C(N)=C(/[NH-])[N+](=S)C[C-]1C2O[S+]12: Ea = 4 ± 9 kJ/mol; reaction energy -278 ± 9 kJ/mol
# CCC(C)(N)C#CS
- CCC(C)(N)C=C=S: Ea = 191 ± 2 kJ/mol; reaction energy -53 ± 2 kJ/mol
- C/C=C(\C)C#CS.N: Ea = 314 ± 2 kJ/mol; reaction energy +54 ± 2 kJ/mol
- CCC(C)=C=C(N)S: Ea = 322 ± 9 kJ/mol; reaction energy -18 ± 2 kJ/mol
# C=CC(C)(C=C)C(=C)C
- C=C[C@@]1(C)[C@@H]2CC[C@@]21C: Ea = 268 ± 2 kJ/mol; reaction energy +38 ± 2 kJ/mol
- C#C.C=CC(C)=C(C)C: Ea = 278 ± 2 kJ/mol; reaction energy +136 ± 2 kJ/mol
- C#CC.C=C/C(C)=C/C: Ea = 287 ± 2 kJ/mol; reaction energy +114 ± 2 kJ/mol
- C=CC1(C)CCCC1=C: Ea = 288 ± 8 kJ/mol; reaction energy -78 ± 2 kJ/mol
- C#CC.C=C/C(C)=C\C: Ea = 293 ± 2 kJ/mol; reaction energy +116 ± 2 kJ/mol
- C#C.C=C(C)/C(C)=C\C: Ea = 294 ± 2 kJ/mol; reaction energy +139 ± 2 kJ/mol
- C=C(C)C1(C)C=CCC1: Ea = 426 ± 2 kJ/mol; reaction energy -86 ± 2 kJ/mol
# C=C(NC)C(C)=C=C(C)C
- CNC1=C(C)C(=C(C)C)C1: Ea = 149 ± 3 kJ/mol; reaction energy -23 ± 3 kJ/mol
- C/N=C(/C)C(C)=C=C(C)C: Ea = 270 ± 3 kJ/mol; reaction energy +1 ± 3 kJ/mol
- C=C(C)/C=C(/C)C(=C)NC: Ea = 299 ± 3 kJ/mol; reaction energy -31 ± 3 kJ/mol
# CC(CC(C)(C)P)OC=N
- C=CCC(C)(C)P.NC=O: Ea = 208 ± 3 kJ/mol; reaction energy +28 ± 3 kJ/mol
- C=CCC(C)(C)P.N=CO: Ea = 279 ± 3 kJ/mol; reaction energy +73 ± 3 kJ/mol
- C=N.CC1CC(C)(C)PO1: Ea = 326 ± 3 kJ/mol; reaction energy +10 ± 3 kJ/mol
- CC(O)CC(C)(C)P.[C-]#[NH+]: Ea = 336 ± 3 kJ/mol; reaction energy +129 ± 3 kJ/mol
- CC(=O)CC(C)(C)P.[CH]N: Ea = 383 ± 3 kJ/mol; reaction energy +225 ± 3 kJ/mol
# C/C(=C\F)NO.FC1C=CN1
- C/C(=N/O)[C@@H](F)[C@H]1C[C@@H](F)N1: Ea = 91 ± 3 kJ/mol; reaction energy -220 ± 3 kJ/mol
- C=C(NO)[C@@H](F)[C@H]1CN[C@H]1F: Ea = 121 ± 3 kJ/mol; reaction energy -137 ± 3 kJ/mol
- C[C@@](CF)(NO)[C@H]1C=N[C@H]1F: Ea = 143 ± 3 kJ/mol; reaction energy -138 ± 3 kJ/mol
# CNCC(C)C(=O)ON
- CNCC(C)C(=O)[NH2+][O-]: Ea = 180 ± 3 kJ/mol; reaction energy +113 ± 3 kJ/mol
- CNC/C(C)=C(\O)ON: Ea = 327 ± 3 kJ/mol; reaction energy +94 ± 3 kJ/mol
# C#C[C@H]1C=C[C@@H](c2ccncc2)C=C1
- C#CC1=C[C@@H]2[C@H](C1)[C@@H]2c1ccncc1: Ea = 247 ± 4 kJ/mol; reaction energy +22 ± 4 kJ/mol